Loss of methanethiol: 4 computed examples (gas phase, electronic energies; products apart; closed-shell steps only; ±3 kJ/mol)

(reaction energy; kJ/mol)
- CC#C/C(SC)=C(/C)[SiH3] → C=C=C=C=C(C)[SiH3].CS: 177
- CS[C@@]1(C)O[SiH2]C[Si@@H]1C → CC1=[Si](C)C[SiH2]O1.CS: 200
- COCC(SSC)=C(N)N → COCC(=S)C(=N)N.CS: 102
- C/C(S)=C(\C)C(N)CS → CC(=S)/C(C)=C/N.CS: 30